Loss of hydrogen chloride, calculated (electronic energies, gas phase; products apart; closed-shell steps only; from a machine-learned potential, ±0.6 kcal/mol)

reaction energy in kcal/mol
- N[C@]1(Cl)CC[C@@H]1P → Cl.NC1=CCC1P: 22.1
- CC(Cl)(CCO)ON → C=C(CCO)ON.Cl: 19.6
- C[C@H](SN)[C@H](CCl)NS → C=C(NS)C(C)SN.Cl: 12.8
- NO/C=C/CC(Cl)C=S → Cl.NO/C=C/C=C/C=S: 7.0
- NO/C=C/CC(Cl)C=S → Cl.NO/C=C/CC=C=S: 18.0
- FC[Si@]1(C#CBr)OC[SiH2][C@H]1Cl → Cl.FC[Si]1(C#CBr)C=[SiH]CO1: 26.3